[R]C1C[CH+]CCC1: calculated barriers for 8 substituents R (gas phase, no zero-point energy; lowest routes found; from a machine-learned potential, ±0.5 kcal/mol)

R = dimethylphosphino: CP(C)C1C[CH+]CCC1 → CP(C)C1CC[CH+]CC1

R,barrier / kcal/mol,reaction energy / kcal/mol
carboxymethyl,28,-1
methoxymethyl,22,-5
chloromethyl,26,+3
dimethylphosphino,29,+4
oxiranyl,19,-3
methyl,24,+4
4-methylphenyl,25,+7
allyl,22,0